Lowest calculated barriers found (gas phase, electronic energies; reactants and products apart; closed-shell steps only)

Reactant: C=CC(=O)O.C[C@H](O)[C@H](S)Cl
Product: C[C@H](S[C@H](Cl)[C@H](C)O)C(=O)O
Reaction energy: -22.6 ± 0.8 kcal/mol
Barrier: 44.1 ± 2.1 kcal/mol

Reactant: C=CC(=O)O.C[C@H](O)[C@H](S)Cl
Product: C[C@@H](O[C@@H](C)[C@H](S)Cl)C(=O)O
Reaction energy: -14.1 ± 0.8 kcal/mol
Barrier: 56.1 ± 0.8 kcal/mol

Reactant: C=C(CN)C(=C=O)OC
Product: C=C(C=[NH2+])/C(=C/[O-])OC
Reaction energy: 22.1 ± 0.6 kcal/mol
Barrier: 28.3 ± 0.6 kcal/mol

Reactant: C=C(CN)C(=C=O)OC
Product: C=O.CC(=C=C=O)CN
Reaction energy: 12.0 ± 0.6 kcal/mol
Barrier: 59.3 ± 0.6 kcal/mol

Reactant: C=C(CN)C(=C=O)OC
Product: COC1(C=O)C=C1CN
Reaction energy: 18.4 ± 0.6 kcal/mol
Barrier: 59.9 ± 2.1 kcal/mol

Reactant: C=C(CN)C(=C=O)OC
Product: C=C(C#CO)CN.C=O
Reaction energy: 32.5 ± 0.6 kcal/mol
Barrier: 68.2 ± 0.6 kcal/mol

Reactant: B[C@](C)(OCN)[C@@H](C)Cl
Product: C/C(=[O+]\CN)C(C)[BH2-]Cl
Reaction energy: -22.6 ± 0.6 kcal/mol
Barrier: 13.6 ± 0.6 kcal/mol

Reactant: C=C1NCC(O)S1
Product: CC(=S)NCC=O
Reaction energy: -8.9 ± 0.5 kcal/mol
Barrier: 41.0 ± 0.5 kcal/mol

Reactant: C=C1NCC(O)S1
Product: C=C(S)NCC=O
Reaction energy: 10.6 ± 0.5 kcal/mol
Barrier: 51.5 ± 0.5 kcal/mol

Reactant: C=C1NCC(O)S1
Product: CC1=NCC(O)S1
Reaction energy: -12.0 ± 0.5 kcal/mol
Barrier: 61.1 ± 0.5 kcal/mol

Reactant: C=C1NCC(O)S1
Product: C=C=NCC(O)S
Reaction energy: 24.0 ± 0.5 kcal/mol
Barrier: 64.6 ± 0.5 kcal/mol

Reactant: CC[C@](Br)(SC)[C@@H]1NCO1
Product: C=N.CCC(Br)(C=O)SC
Reaction energy: 1.8 ± 0.7 kcal/mol
Barrier: 37.4 ± 0.7 kcal/mol

Reactant: OCCSNO
Product: C=CSNO.O
Reaction energy: 14.5 ± 0.4 kcal/mol
Barrier: 69.6 ± 0.4 kcal/mol

Reactant: OCCSNO
Product: N=S.OCCO
Reaction energy: 7.5 ± 2.0 kcal/mol
Barrier: 70.2 ± 2.0 kcal/mol